Calculated reactions (gas phase, electronic energies; relative to separate molecules; closed-shell steps only)

product, barrier (kcal/mol)

From C=C1CCCC(ON)C1
C=CC(CC(=C)C)ON	69 ± 1
C=C1CC=CCC1.NO	70 ± 1
From C/C(=C1\CN1)C(C)O
C/C=C(\C)C1=NC1.O	45 ± 1
CN=C=C(C)C(C)O	55 ± 1
C[C@@H](O)[C@@]1(C)[C@@H]2CN21	68 ± 1
C.C/C(=C\O)C1=NC1	69 ± 1
CC1=C(CN)C1(C)O	72 ± 2
From C[Si@@]1(O)NC[C@]2(CO2)O1
C[Si]1(O)NCC(=O)CO1	43 ± 1
C[Si@@]1(O)NC[C@@H](C=O)O1	45 ± 1
C[Si]1(O)NC=C(CO)O1	54 ± 1
C[Si@@]1(O)N[C@H]2OC[C@H]2O1	68 ± 1
From CSC1CC1.NC1(Cl)N=C1O
CSC1CC1.NC1(Cl)NC1=O	22 ± 1
From CCC1CCC(N)=C1Br
C=C.NC1CCC=C1Br	68 ± 1
CC.NC1=CCC=C1Br	78 ± 2
CC[C@@H]1CCC(=N)[C@H]1Br	91 ± 2
C=C(N)/C(Br)=C(\C)CC	94 ± 1
From CN(C)C(C)(C)C(=N)O
CN(C)C(C)(C)C(N)=O	39 ± 1
CN(C)C(C)(C)C#N.O	66 ± 1
C=NC.CC(C)=C(N)O	69 ± 1
CC(C)N(C)C.N=C=O	87 ± 1
From CC/C(C)=C(\C)OC
C=C=C(C)CC.CO	77 ± 1
From N#COC1CS1.S/C(Cl)=C1\CO1
N=C(O[C@@H]1CS1)[C@@]1(C(=S)Cl)CO1	17 ± 1
N=C(OC1CS1)C1(Cl)[SH+]C=C1[O-]	53 ± 1
From CN1CCB1O.NN1CC=C1F
CN1CCB1OC1(F)CCN1N	26 ± 1
From NC1CNB1OC(=S)Cl
NC1CNB1Cl.O=C=S	22 ± 1
[S-][C@@]1(Cl)[NH2+][C@H]2CNB2O1	30 ± 1
C=[NH+]/[B-](=C\N)OC(=S)Cl	46 ± 1
From C/C(=C/N[O-])[S+]=O.O=C=CC1OO1
C/C(=C/NO)S(=O)OC(=O)C=C=O	28 ± 2
C=C1C(/C(O)=C/C2OO2)NOS1=O	57 ± 2
From NN1CCC(O)=C1O
N[NH+]1CCC(O)=C1[O-]	47 ± 1
N/N=C(\O)C1(O)CC1	62 ± 2
[NH-][N+]1=C(O)C(O)CC1	72 ± 1
NNCCC(O)=C=O	89 ± 1
C=C(O)/C(O)=N\CN	92 ± 2